Computed reactions, easiest found (electronic energies, gas phase; products apart; closed-shell steps only; machine-learned potential, ±0.02 eV)

Reactions of C[C@@H]1[C@@H](Cl)[Si@H]1C
* C/C=C/[SiH](C)Cl, barrier 1.66 eV   reaction energy -2.29 eV
* C=C[SiH](C)CCl, barrier 2.36 eV   reaction energy -0.71 eV

Reactions of CC(C)(P)SO
* CC(C)=P.OS, barrier 1.99 eV   reaction energy 1.13 eV
* CC(C)=[PH2]SO, barrier 2.15 eV   reaction energy 1.50 eV
* CC(C)=S.OP, barrier 2.31 eV   reaction energy -0.03 eV

Reactions of C=CC(CC)NC[SiH3]
* C=CC(CC)[NH2+]C[SiH2-], barrier 2.35 eV   reaction energy 1.86 eV
* CC[C@@H]1NC[SiH2][C@H]1C, barrier 2.49 eV   reaction energy -1.03 eV
* C/C=C/NC[SiH3].C=C, barrier 2.58 eV   reaction energy 0.93 eV
* C=[C-]C(CC)[NH2+]C[SiH3], barrier 2.99 eV   reaction energy 2.88 eV
* CC[C@@H]1[C@@H](C)N1C[SiH3], barrier 3.23 eV   reaction energy 0.31 eV

Reactions of C[C@@H]1O[C@]2(F)CC[C@H]1O2
* C[C@@H]1OC(F)=CC[C@H]1O, barrier 2.73 eV   reaction energy 0.38 eV
* CC(=O)CCCC(=O)F, barrier 3.04 eV   reaction energy -0.73 eV
* C[C@H]1C=CC[C@@](O)(F)O1, barrier 3.20 eV   reaction energy -0.16 eV
* C[C@@H]1O[C@@H]2C[C@H]1O[C@@H]2F, barrier 4.44 eV   reaction energy 0.42 eV